Calculated relative energies of isomers, kJ/mol (electronic energies, gas phase; best shapes found; ±2 kJ/mol)

isomer,energy
C[C@H]1C=NS[C@@H](F)C1,0
[C-]#[N+]SC(F)CCC,103
C[C@H]1[C]NS[C@@H](F)C1,154